Calculated reaction energies (gas phase, no zero-point energy; reactants and products apart; ±0.6 kcal/mol)

{
  "reactant": "CCSSC(N)C[SiH2]C",
  "reactions_kcal_mol": [
    {
      "product": "CCSS.C[SiH2]CC=N",
      "reaction_energy": 21.6
    },
    {
      "product": "CCSC(C[SiH2]C)SN",
      "reaction_energy": 13.6
    },
    {
      "product": "CC=S.C[SiH2]CC(N)S",
      "reaction_energy": 30.6
    }
  ]
}

---

{
  "reactant": "C=NC(=O)NBr.N=C1OC1O",
  "reactions_kcal_mol": [
    {
      "product": "O=CC(=O)NC/N=C(\\O)NBr",
      "reaction_energy": -47.2
    },
    {
      "product": "N=C1OC1OC/N=C(\\O)NBr",
      "reaction_energy": -6.0,
      "type": "addition"
    }
  ]
}

---

{
  "reactant": "NC(=O)O/C=C(\\O)P",
  "reactions_kcal_mol": [
    {
      "product": "NC1(O)OC=C(P)O1",
      "reaction_energy": 14.2
    },
    {
      "product": "N=C(O)O/C=C(\\O)P",
      "reaction_energy": 19.4,
      "type": "[1,3] hydrogen shift"
    },
    {
      "product": "N=C=O.O=CC(O)P",
      "reaction_energy": 16.0,
      "type": "loss of isocyanic acid"
    },
    {
      "product": "NC(=O)OCC(O)=P",
      "reaction_energy": -1.2,
      "type": "[1,3] hydrogen shift"
    },
    {
      "product": "N=C=O.O/C=C(\\O)P",
      "reaction_energy": 20.6,
      "type": "loss of isocyanic acid"
    },
    {
      "product": "NC(=O)O/C(P)=C\\O",
      "reaction_energy": 0.4
    }
  ]
}